Easiest reactions found, calculated (electronic energies, gas phase; relative to separate molecules; closed-shell steps only; from a machine-learned potential)

B1CCNC1.C=CCCCF
1. FCCCCCB1CCNC1; ΔE = -33.0 ± 0.8 kcal/mol, activation energy 7.1 ± 0.8 kcal/mol

C=C(/N=C(C)/N=C/C)NC
1. C/C=N/C(C)=N/C(C)=N\C; ΔE = -6.5 ± 0.7 kcal/mol, activation energy 57.8 ± 0.7 kcal/mol
2. C/C=N/C1CCC(NC)=N1; ΔE = -18.9 ± 0.7 kcal/mol, activation energy 82.2 ± 2.1 kcal/mol

CC1=CN(CF)O1.N=C/C=C(\S)Cl
1. C[C@]1([C@H](C=N)C(=S)Cl)CN(CF)O1; ΔE = -26.0 ± 0.9 kcal/mol, activation energy 24.6 ± 0.9 kcal/mol
2. C=C1ON(CF)[C@H]1[C@H](C=N)[C@@H](S)Cl; ΔE = -16.8 ± 0.9 kcal/mol, activation energy 44.7 ± 0.9 kcal/mol

C=C1NS[C@H](O)[C@@H]1SC
1. C=C([NH2+][S-])C(C=O)SC; ΔE = 20.4 ± 0.7 kcal/mol, activation energy 30.8 ± 0.6 kcal/mol
2. C=C(CSC)NSC=O; ΔE = -1.2 ± 0.6 kcal/mol, activation energy 86.1 ± 0.6 kcal/mol